Computed reactant, transition state and product (gas phase, no zero-point energy; from a machine-learned potential, ±1.4 kJ/mol)

C=C/C(O)=C/C(O)O → C=CC(=O)/C=C\O.O (loss of water)

16
reactant, positions in Å
C 2.386 -0.982 -1.265
C 1.159 -1.457 -1.039
C 0.041 -0.652 -0.537
O -1.152 -1.091 -1.019
C 0.175 0.385 0.308
C -0.970 1.247 0.731
O -2.147 0.492 1.002
O -0.561 1.963 1.858
H 3.173 -1.630 -1.622
H 2.626 0.060 -1.108
H 0.925 -2.492 -1.254
H -1.854 -0.630 -0.536
H 1.154 0.640 0.680
H -1.286 1.925 -0.067
H -1.915 -0.127 1.704
H -1.256 2.589 2.075

16
transition state, 155 kJ/mol above the reactant
C 2.331 -0.885 -1.577
C 1.272 -1.436 -0.983
C 0.225 -0.705 -0.236
O -0.871 -1.335 -0.044
C 0.372 0.621 0.160
C -0.628 1.220 0.960
O -2.200 0.696 0.108
O -0.867 0.710 2.190
H 3.033 -1.492 -2.132
H 2.519 0.178 -1.542
H 1.089 -2.501 -1.056
H -1.762 -0.307 0.035
H 1.105 1.271 -0.288
H -0.766 2.293 0.882
H -2.900 0.614 0.765
H -1.456 1.295 2.674

16
product, +17 kJ/mol relative to the reactant
C 2.562 -0.945 -1.324
C 1.339 -1.381 -1.012
C 0.322 -0.600 -0.263
O -0.673 -1.182 0.149
C 0.538 0.841 -0.073
C -0.100 1.588 0.840
O -3.323 -0.002 0.719
O -0.922 1.071 1.763
H 3.261 -1.580 -1.847
H 2.903 0.043 -1.054
H 1.021 -2.383 -1.264
H -2.424 -0.354 0.667
H 1.229 1.355 -0.721
H 0.063 2.659 0.879
H -3.863 -0.655 0.274
H -1.436 1.764 2.182

Bond lengths, start to saddle to product (Å; atoms in order): O4–H12 0.97, 1.36, 2.01; C6–O7 1.42, 1.86, 3.60; O7–H12 1.93, 1.10, 0.97